Computed activation energies (electronic energies, gas phase; relative to the pair in contact; from a machine-learned potential, ±0.7 kcal/mol)

Reactions of C=C/C=C\SC.C=[N+]([O-])[O-]
1. C=C/C=C\C[N+](=O)[O-].C[S-]; barrier 20.5 kcal/mol  (substitution at carbon)
2. C=CC(/C=[S+]\C)CN([O-])[O-]; barrier 25.1 kcal/mol  (addition)
3. C=C/C=C\[S-].C=[N+]([O-])OC; barrier 30.8 kcal/mol  (substitution at carbon)
4. C=C/[C-]=C\SC.C[N+](=O)[O-]; barrier 36.0 kcal/mol  (hydrogen transfer between molecules)